Substituent effects on [R]C1CN1, calculated (gas phase, no zero-point energy; closed-shell steps only; lowest routes found; ±0.5 kcal/mol)

R = dimethylphosphino: CP(C)C1CN1 → C/N=C/P(C)C

| R | barrier (kcal/mol) | reaction energy (kcal/mol) |
|---|---|---|
| bromo | 60 | -12 |
| hydroxy | 60 | -22 |
| chloro | 61 | -13 |
| trifluoromethoxy | 61 | -15 |
| methoxy | 62 | -22 |
| aminomethyl | 65 | -12 |
| cyclopropyl | 66 | -13 |
| methylthio | 66 | -16 |
| chloromethyl | 66 | -11 |
| propargyl | 66 | -11 |
| phenyl | 66 | -14 |
| 4-methoxyphenyl | 66 | -15 |
| 4-methylphenyl | 66 | -14 |
| 4-chlorophenyl | 67 | -14 |
| allyl | 67 | -12 |
| cyanomethyl | 67 | -11 |
| tert-butyl | 67 | -12 |
| benzyl | 67 | -12 |
| vinyl | 67 | -15 |
| isopropyl | 67 | -12 |
| methyl | 67 | -12 |
| ethyl | 67 | -12 |
| 4-pyridyl | 67 | -13 |
| oxiranyl | 67 | -11 |
| cyclobutyl | 67 | -12 |
| 2-oxopropyl | 67 | -11 |
| 2-furyl | 68 | -13 |
| dimethylphosphino | 68 | -10 |
| 2-hydroxyethyl | 68 | -13 |
| hydroxymethyl | 69 | -12 |